Loss of water, calculated (electronic energies, gas phase; products apart; closed-shell steps only; from a machine-learned potential)

(reaction energy; kcal/mol)
- CC[C@@H](C)N[C@@](N)(O)NO → CCC(C)N/C(N)=N/O.O: -3.7 ± 0.7
- CC1=C[C@@](O)(P)N[C@H](C)O1 → CC1=CC(=P)NC(C)O1.O: 1.8 ± 0.7
- C[C@@H]1CC(O)(O)[C@](N)(O)C1 → C[C@@H]1CC(=O)[C@](N)(O)C1.O: 8.7 ± 0.7
- CC(O)NC(F)=C=O → C/C=N\C(F)=C=O.O: 13.4 ± 0.6
- NC(O)CNCC(=O)O → N=CCNCC(=O)O.O: 16.0 ± 0.6
- CS[C@@](N)(O)[C@]1(CN)CCO1 → CSC(=N)C1(CN)CCO1.O: 10.9 ± 0.8
- C[C@@H](O)[C@](C)(N=S)[C@](C)(N)O → C=C(N)[C@@](C)(N=S)[C@@H](C)O.O: 13.2 ± 2.2
- C=C[C@@]1(N)N[C@H]1O → C=CC1(N)C=N1.O: 21.2 ± 0.5
- C=C(/N=C(/Br)CC)C(C)O → C=CC(=C)/N=C(/Br)CC.O: 11.6 ± 0.7
- COC/N=C\CO → C=C/N=C\OC.O: 1.7 ± 0.5
- C[SiH](C)CC(C)(O)CCl → C/C(=C/Cl)C[SiH](C)C.O: 12.9 ± 0.6
- C=C(Br)C(=C)C(C)CO → C=C(C)C(=C)C(=C)Br.O: 9.0 ± 0.6
- C=C/N=C(\F)C(O)CN → C=C/N=C(F)/C=C/N.O: 4.3 ± 0.6
- C#CC(=N)C(=O)OC(C)O → C#CC(=N)C(=O)OC=C.O: 25.7 ± 0.7
- CCPO → C1CP1.O: 28.7 ± 0.3